Computed reactions, easiest found (gas phase, electronic energies; relative to separate molecules; ±3 kJ/mol)

Reactions of BC.C=C=CCOC

| product | barrier (kJ/mol) | reaction energy (kJ/mol) |
|---|---|---|
| CB/C(C)=C\COC | -13 | -201 |
| BC(COC)C(=C)C | 64 | -151 |

* * *

Reactions of BC.C=C=Cc1ccco1

| product | barrier (kJ/mol) | reaction energy (kJ/mol) |
|---|---|---|
| C=CC(BC)c1ccco1 | -10 | -176 |
| C=C/C=C1\OC=CC1BC | 162 | -139 |
| BCC(=C)/C=C1/CC=CO1 | 257 | -82 |

* * *

Reactions of BC.C=C=Cc1ccc(Cl)cc1

| product | barrier (kJ/mol) | reaction energy (kJ/mol) |
|---|---|---|
| C=CC(BC)c1ccc(Cl)cc1 | -10 | -174 |
| C=C=CC1=CCC(Cl)=CC1BC | 161 | -17 |
| C=C=C[C@]1(BC)C=C[C@H](Cl)C=C1 | 174 | 12 |

* * *

Reactions of C=C=CC(F)F.C=P(C)(C)C

| product | barrier (kJ/mol) | reaction energy (kJ/mol) |
|---|---|---|
| C=C1CP(C)(C)(C)C1C(F)F | 44 | -114 |
| C=C=C(C(F)F)P(C)(C)(C)C | 50 | -13 |
| CP1(C)(C)CC/C1=C/C(F)F | 69 | -94 |